Calculated reactions, lowest barriers found (electronic energies, gas phase; relative to separate molecules; products apart, ions in contact; closed-shell steps only; from a machine-learned potential)

reactant: O=C(C[N+](=O)[O-])C(O)Cl
product: Cl.O=CC(=O)C[N+](=O)[O-]
barrier: 47.8 ± 0.6 kcal/mol
reaction energy: 14.0 ± 0.6 kcal/mol

reactant: O=C(C[N+](=O)[O-])C(O)Cl
product: C=[N+]([O-])OC(=O)C(O)Cl
barrier: 54.1 ± 0.7 kcal/mol
reaction energy: 9.6 ± 0.6 kcal/mol

reactant: O=C(C[N+](=O)[O-])C(O)Cl
product: O=CC1(Cl)CO1.O=NO
barrier: 54.2 ± 0.7 kcal/mol
reaction energy: 34.0 ± 0.6 kcal/mol

reactant: O=C(C[N+](=O)[O-])C(O)Cl
product: O=C(/C=[N+](/[O-])O)C(O)Cl
barrier: 55.0 ± 0.7 kcal/mol
reaction energy: 2.8 ± 0.7 kcal/mol

reactant: O=C(C[N+](=O)[O-])C(O)Cl
product: O=C(/C=[N+](\[O-])O)C(O)Cl
barrier: 59.5 ± 0.6 kcal/mol
reaction energy: 6.3 ± 0.6 kcal/mol

reactant: O=C(C[N+](=O)[O-])C(O)Cl
product: O=NOCC(=O)C(O)Cl
barrier: 65.8 ± 0.6 kcal/mol
reaction energy: -1.8 ± 0.6 kcal/mol

reactant: N#CC#CSC1(P)CO1
product: N#CC=C=S.P=C1CO1
barrier: 36.5 ± 0.6 kcal/mol
reaction energy: 11.4 ± 0.6 kcal/mol

reactant: N#CC#CSC1(P)CO1
product: N#CC(=C=S)CC(=O)P
barrier: 38.8 ± 0.6 kcal/mol
reaction energy: -39.0 ± 0.6 kcal/mol

reactant: N#CC#CSC1(P)CO1
product: N#C[C@@H]1[C]S[C@]2(CO2)P1
barrier: 40.8 ± 0.6 kcal/mol
reaction energy: 6.3 ± 0.6 kcal/mol

reactant: N#CC#CSC1(P)CO1
product: N#CC#CSC(=P)CO
barrier: 45.7 ± 0.6 kcal/mol
reaction energy: -15.4 ± 0.6 kcal/mol

reactant: N#CC#CSC1(P)CO1
product: N#CC#CS.P=C1CO1
barrier: 49.2 ± 0.7 kcal/mol
reaction energy: 24.9 ± 0.6 kcal/mol

reactant: C[C@@H]1C[C@](F)(CN)S1
product: CC(S)C/C(F)=C/N
barrier: 61.6 ± 2.1 kcal/mol
reaction energy: 2.3 ± 0.6 kcal/mol

reactant: C[C@@H]1C[C@](F)(CN)S1
product: C=CCC(F)(S)CN
barrier: 65.2 ± 2.1 kcal/mol
reaction energy: 7.3 ± 0.6 kcal/mol

reactant: C[C@@H]1C[C@](F)(CN)S1
product: CC1C=C(CN)[SH+]1.[F-]
barrier: 82.7 ± 0.6 kcal/mol
reaction energy: 58.9 ± 0.6 kcal/mol

reactant: O=C(CC1CC1)C(O)c1cccs1
product: C=C(C)CC(=O)C(O)c1cccs1
barrier: 70.2 ± 2.2 kcal/mol
reaction energy: -8.2 ± 0.9 kcal/mol

reactant: O=C(CC1CC1)C(O)c1cccs1
product: O/C(=C\C1CC1)C(O)c1cccs1
barrier: 76.2 ± 0.9 kcal/mol
reaction energy: 10.9 ± 0.9 kcal/mol

reactant: O=C(CC1CC1)C(O)c1cccs1
product: O=CC(=O)CC1CC1.c1ccsc1
barrier: 81.2 ± 0.9 kcal/mol
reaction energy: 21.3 ± 0.9 kcal/mol

reactant: O=C(CC1CC1)C(O)c1cccs1
product: O=CCC1CC1.O=Cc1cccs1
barrier: 98.2 ± 0.9 kcal/mol
reaction energy: 18.0 ± 0.9 kcal/mol

reactant: CNSC#CC(F)C#N
product: C=N.N#CC(F)C=C=S
barrier: 30.4 ± 0.6 kcal/mol
reaction energy: -2.2 ± 0.6 kcal/mol

reactant: CNSC#CC(F)C#N
product: C/N=[S+]/[C-]=C/C(F)C#N
barrier: 64.6 ± 0.6 kcal/mol
reaction energy: 24.1 ± 0.6 kcal/mol

reactant: CNSC#CC(F)C#N
product: CNS[C]/C=C(/F)C#N
barrier: 66.1 ± 0.6 kcal/mol
reaction energy: 13.9 ± 0.6 kcal/mol

reactant: CNSC#CC(F)C#N
product: C/N=[S+]\[C-]=C/C(F)C#N
barrier: 72.0 ± 0.6 kcal/mol
reaction energy: 17.8 ± 0.6 kcal/mol

reactant: NC(=S)Cl.S=CC1=CC1
product: N=C(Cl)SSCC1=CC1
barrier: 20.8 ± 0.6 kcal/mol
reaction energy: -16.0 ± 0.6 kcal/mol

reactant: NC(=S)Cl.S=CC1=CC1
product: N=C(Cl)S[C@@H]1C[C@H]1C=S
barrier: 21.4 ± 0.6 kcal/mol
reaction energy: -39.8 ± 0.7 kcal/mol

reactant: NC(=S)Cl.S=CC1=CC1
product: N[C@@H](Cl)S[C@H]1C=C1C=S
barrier: 25.8 ± 0.6 kcal/mol
reaction energy: -4.9 ± 0.6 kcal/mol

reactant: CS(=O)C(O)C(=O)CCC(=O)O
product: CS(=O)C(O)C1(O)CCC(=O)O1
barrier: 50.0 ± 0.8 kcal/mol
reaction energy: -3.6 ± 0.8 kcal/mol

reactant: CS(=O)C(O)C(=O)CCC(=O)O
product: [CH2-][S+](O)C(O)C(=O)CCC(=O)O
barrier: 51.6 ± 0.8 kcal/mol
reaction energy: 29.0 ± 0.8 kcal/mol

reactant: CS(=O)C(O)C(=O)CCC(=O)O
product: C[S+]1OC(O)(O)CCC([O-])=C1O
barrier: 52.3 ± 0.8 kcal/mol
reaction energy: 33.1 ± 0.9 kcal/mol

reactant: CS(=O)C(O)C(=O)CCC(=O)O
product: C[S+](O)/C(O)=C(/[O-])CCC(=O)O
barrier: 53.4 ± 0.9 kcal/mol
reaction energy: 20.0 ± 0.9 kcal/mol

reactant: CS(=O)C(O)C(=O)CCC(=O)O
product: C[S+](O)[CH-]O.O=C=CCC(=O)O
barrier: 65.1 ± 0.8 kcal/mol
reaction energy: 64.4 ± 0.8 kcal/mol

reactant: C[C@@H]1S[C@@H]2CN12
product: C/C=N\CC=S
barrier: 24.3 ± 0.4 kcal/mol
reaction energy: -14.7 ± 0.4 kcal/mol

reactant: C[C@@H]1S[C@@H]2CN12
product: C1=NC1.CC=S
barrier: 50.7 ± 0.4 kcal/mol
reaction energy: 26.5 ± 0.4 kcal/mol